Loss of formaldehyde: 6 computed examples (gas phase, electronic energies; products apart; closed-shell steps only; machine-learned potential, ±3 kJ/mol)

reaction energy, barrier in kJ/mol
N#CN(CO)C(=N)F>>C=O.N#C/N=C(/N)F  53  95
C=CNC(C=C)OC>>C=CN/C=C\C.C=O  34  191
C=NC(S)(CNCCl)OC>>C/N=C(\S)CNCCl.C=O  15  201
COC(O)C(O)=S>>C=O.O/C=C(\O)S  114  229
COC1(C(=O)F)CCNC1>>C=O.O/C(F)=C1/CCNC1  136  276
CNCOC(C)OCOC>>C=O.CNCOC(C)OC  68  326